Lowest calculated barriers found (gas phase, no zero-point energy; products apart, ions in contact; closed-shell steps only; machine-learned potential)

Reactant: CC(=O)C(S)(Br)ONO
Product: Br.CC(=O)C(=O)S.N=O
Reaction energy: -0.03 ± 0.03 eV
Barrier: 0.86 ± 0.03 eV

Reactant: CC(=O)C(S)(Br)ONO
Product: Br.CC(=O)C(=S)ONO
Reaction energy: 0.32 ± 0.03 eV
Barrier: 1.31 ± 0.03 eV

Reactant: CC(=O)C(S)(Br)ONO
Product: CC(=O)C(=O)Br.N=O.S
Reaction energy: 0.22 ± 0.03 eV
Barrier: 1.44 ± 0.03 eV

Reactant: CC(=O)C(S)(Br)ONO
Product: C/C(O)=C(\S)Br.O=NO
Reaction energy: -0.03 ± 0.03 eV
Barrier: 1.62 ± 0.03 eV

Reactant: CC(=O)C(S)(Br)ONO
Product: CC(=O)C(=S)Br.ONO
Reaction energy: 0.74 ± 0.03 eV
Barrier: 1.98 ± 0.03 eV

Reactant: CC(=O)C(S)(Br)ONO
Product: CC(=O)C(O)(S)Br.N=O
Reaction energy: -0.19 ± 0.03 eV
Barrier: 2.19 ± 0.03 eV

* * *

Reactant: C[C@@]12CC[C@]1(C)[C@H]2F
Product: CC1=CCC1(C)CF
Reaction energy: -0.36 ± 0.02 eV
Barrier: 2.94 ± 0.03 eV

* * *

Reactant: CO[C@@]1(Br)SC(=S)C[C@@H]1C
Product: COC(=S)CC(C)C(=S)Br
Reaction energy: 0.42 ± 0.03 eV
Barrier: 2.37 ± 0.03 eV

Reactant: CO[C@@]1(Br)SC(=S)C[C@@H]1C
Product: CO[C@@H]1SC(=S)C[C@]1(C)Br
Reaction energy: 0.05 ± 0.03 eV
Barrier: 2.67 ± 0.03 eV

Reactant: CO[C@@]1(Br)SC(=S)C[C@@H]1C
Product: CO[C@@]1(Br)SC(S)=C[C@@H]1C
Reaction energy: 0.44 ± 0.03 eV
Barrier: 2.69 ± 0.03 eV

Reactant: CO[C@@]1(Br)SC(=S)C[C@@H]1C
Product: CO[C@](S)(Br)[C@@H](C)C=C=S
Reaction energy: 1.27 ± 0.03 eV
Barrier: 3.12 ± 0.03 eV

Reactant: CO[C@@]1(Br)SC(=S)C[C@@H]1C
Product: C[C@H]1C[C@]2(S)CO[C@@]1(Br)S2
Reaction energy: 0.01 ± 0.03 eV
Barrier: 3.38 ± 0.03 eV

* * *

Reactant: CC(C#[O+])(CC#N)[N+](=O)[O-]
Product: C=C(C#[O+])CC#N.O=NO
Reaction energy: -0.38 ± 0.03 eV
Barrier: 1.79 ± 0.03 eV

* * *

Reactant: CCOC#C/C(Cl)=N/C
Product: CCOC(Cl)=C=C=NC
Reaction energy: 0.08 ± 0.03 eV
Barrier: 1.00 ± 0.03 eV

Reactant: CCOC#C/C(Cl)=N/C
Product: CNC(Cl)=C=C1OC1C
Reaction energy: 0.39 ± 0.03 eV
Barrier: 2.70 ± 0.03 eV

* * *

Reactant: C=NCC(C)(C#N)CBr
Product: C=NCN=C=C(C)CBr
Reaction energy: 1.29 ± 0.03 eV
Barrier: 2.04 ± 0.03 eV

Reactant: C=NCC(C)(C#N)CBr
Product: C/C(C#N)=C/Br.C=NC
Reaction energy: 1.13 ± 0.03 eV
Barrier: 2.55 ± 0.03 eV

Reactant: C=NCC(C)(C#N)CBr
Product: C=C(C#N)CBr.C=NC
Reaction energy: 1.17 ± 0.03 eV
Barrier: 2.56 ± 0.03 eV

Reactant: C=NCC(C)(C#N)CBr
Product: [CH]NCC(C)(C#N)CBr
Reaction energy: 1.62 ± 0.03 eV
Barrier: 3.72 ± 0.03 eV

Reactant: C=NCC(C)(C#N)CBr
Product: C#N.C=N/C=C(/C)CBr
Reaction energy: 1.00 ± 0.03 eV
Barrier: 3.92 ± 0.09 eV

Reactant: C=NCC(C)(C#N)CBr
Product: C=NCC(=C)CBr.[C-]#[NH+]
Reaction energy: 1.94 ± 0.03 eV
Barrier: 4.20 ± 0.03 eV

Reactant: C=NCC(C)(C#N)CBr
Product: C/N=C\C(C)(C#N)CBr
Reaction energy: 0.22 ± 0.03 eV
Barrier: 4.20 ± 0.09 eV

* * *

Reactant: CO[C@@H]1C(N)=CCO[C@@H]1C
Product: C=O.CC1C=C(N)CCO1
Reaction energy: 0.39 ± 0.03 eV
Barrier: 2.22 ± 0.03 eV

Reactant: CO[C@@H]1C(N)=CCO[C@@H]1C
Product: C=C/C(N)=C\OC.CC=O
Reaction energy: 1.12 ± 0.03 eV
Barrier: 2.25 ± 0.03 eV

Reactant: CO[C@@H]1C(N)=CCO[C@@H]1C
Product: CO[C@@H]1C(=N)CCO[C@@H]1C
Reaction energy: -0.13 ± 0.03 eV
Barrier: 2.96 ± 0.03 eV

Reactant: CO[C@@H]1C(N)=CCO[C@@H]1C
Product: CO[C@@H]1C([NH3+])=[C-]CO[C@@H]1C
Reaction energy: 2.74 ± 0.03 eV
Barrier: 3.16 ± 0.03 eV

Reactant: CO[C@@H]1C(N)=CCO[C@@H]1C
Product: C/C=C(OC)\C(N)=C/CO
Reaction energy: 0.49 ± 0.03 eV
Barrier: 3.43 ± 0.03 eV

* * *

Reactant: N=NC(O)=C=CN
Product: N#N.NCC#CO
Reaction energy: -1.49 ± 0.02 eV
Barrier: 0.90 ± 0.02 eV

Reactant: N=NC(O)=C=CN
Product: N/C=C1\NN=C1O
Reaction energy: -0.49 ± 0.02 eV
Barrier: 1.40 ± 0.02 eV

Reactant: N=NC(O)=C=CN
Product: [NH-]C=C=C(O)N=[NH2+]
Reaction energy: 1.48 ± 0.09 eV
Barrier: 1.67 ± 0.02 eV

Reactant: N=NC(O)=C=CN
Product: N=NC([O-])=C=C[NH3+]
Reaction energy: 1.57 ± 0.02 eV
Barrier: 1.76 ± 0.02 eV

* * *

Reactant: CS[C@@]12CC[C@@H](C)[C@@H](N=N1)O2
Product: CSC1=NN[C@@H]([C@@H](C)C=O)C1
Reaction energy: 0.15 ± 0.03 eV
Barrier: 2.71 ± 0.03 eV

Reactant: CS[C@@]12CC[C@@H](C)[C@@H](N=N1)O2
Product: CSC(=O)C[C@H]1NN=C[C@@H]1C
Reaction energy: -0.33 ± 0.03 eV
Barrier: 2.77 ± 0.03 eV

Reactant: CS[C@@]12CC[C@@H](C)[C@@H](N=N1)O2
Product: CSC1=NNC(=O)C(C)CC1
Reaction energy: -0.67 ± 0.03 eV
Barrier: 3.49 ± 0.03 eV

* * *

Reactant: NCC(=O)C1CN1
Product: C=[NH+]/C=C(\[O-])CN
Reaction energy: 0.28 ± 0.02 eV
Barrier: 1.86 ± 0.02 eV

Reactant: NCC(=O)C1CN1
Product: C=N/C=C(\O)CN
Reaction energy: -0.15 ± 0.02 eV
Barrier: 2.58 ± 0.02 eV

Reactant: NCC(=O)C1CN1
Product: N=C/C=C(\O)CN
Reaction energy: -0.60 ± 0.02 eV
Barrier: 2.82 ± 0.09 eV

Reactant: NCC(=O)C1CN1
Product: [CH]N/C=C(\O)CN
Reaction energy: 1.52 ± 0.02 eV
Barrier: 3.11 ± 0.02 eV

Reactant: NCC(=O)C1CN1
Product: C=N.O=CC1CN1
Reaction energy: 1.27 ± 0.02 eV
Barrier: 4.24 ± 0.02 eV

* * *

Reactant: C/C(C[SiH2]Br)=C(\F)S
Product: CC(C[SiH2]Br)C(F)=S
Reaction energy: -0.28 ± 0.02 eV
Barrier: 2.05 ± 0.02 eV

Reactant: C/C(C[SiH2]Br)=C(\F)S
Product: CC(=C=S)C[SiH2]Br.F
Reaction energy: 0.58 ± 0.02 eV
Barrier: 2.16 ± 0.02 eV

Reactant: C/C(C[SiH2]Br)=C(\F)S
Product: C=C(C)C(F)=S.[SiH3]Br
Reaction energy: 0.99 ± 0.02 eV
Barrier: 2.23 ± 0.03 eV

Reactant: C/C(C[SiH2]Br)=C(\F)S
Product: C/C(=C/[SiH2]Br)C(F)=S.[H][H]
Reaction energy: 1.10 ± 0.02 eV
Barrier: 2.38 ± 0.02 eV

Reactant: C/C(C[SiH2]Br)=C(\F)S
Product: CC(C)=C(F)S[SiH2]Br
Reaction energy: -0.64 ± 0.02 eV
Barrier: 2.45 ± 0.03 eV

Reactant: C/C(C[SiH2]Br)=C(\F)S
Product: C=C(C[SiH2]Br)C(F)=S.[H][H]
Reaction energy: 1.13 ± 0.02 eV
Barrier: 3.13 ± 0.02 eV

* * *

Reactant: C=C(N)N(C)C
Product: C=C([NH-])[NH+](C)C
Reaction energy: 1.52 ± 0.02 eV
Barrier: 2.04 ± 0.02 eV

Reactant: C=C(N)N(C)C
Product: CC(=N)N(C)C
Reaction energy: -0.41 ± 0.02 eV
Barrier: 2.29 ± 0.02 eV

Reactant: C=C(N)N(C)C
Product: [CH-]=C(N)[NH+](C)C
Reaction energy: 2.81 ± 0.02 eV
Barrier: 3.11 ± 0.02 eV

Reactant: C=C(N)N(C)C
Product: CC/C(N)=N/C
Reaction energy: -0.68 ± 0.02 eV
Barrier: 3.55 ± 0.02 eV

Reactant: C=C(N)N(C)C
Product: C=C([NH-])[N+](=C)C.[H][H]
Reaction energy: 2.97 ± 0.02 eV
Barrier: 3.65 ± 0.02 eV